[R]C1=CC(=O)NC1=O with diazomethane ([3+2] cycloaddition): calculated barriers for 5 substituents R (gas phase, no zero-point energy; relative to separate molecules; lowest routes found; ±3 kJ/mol)

R = bromo: C=[N+]=[N-].O=C1C=C(Br)C(=O)N1 → O=C1NC(=O)[C@@]2(Br)N=NC[C@@H]12

| R | barrier (kJ/mol) | reaction energy (kJ/mol) |
|---|---|---|
| H | 31 | -152 |
| bromo | 32 | -149 |
| chloro | 34 | -146 |
| 2-hydroxyethyl | 35 | -157 |
| dimethylamino | 61 | -112 |